Calculated start, saddle point and product (electronic energies, gas phase; ±0.6 kcal/mol)

C=CCN/C=C\C#CC → C=CCC(C#CC)C=N ([3,3] sigmatropic shift)

20
reactant, positions in Å
C 1.7 0.1 -0.9
C 1.4 -0.2 0.3
N 0.3 -0.9 0.7
C -0.2 -0.7 2.1
C -0.7 0.7 2.4
C -0.2 1.5 3.3
C 0.7 -0.1 -2.0
C -0.1 -0.3 -2.8
C -1.1 -0.5 -3.9
H 2.6 0.6 -1.2
H 2.1 -0.0 1.1
H -0.4 -0.9 0.0
H 0.6 -0.9 2.8
H -1.0 -1.4 2.3
H -1.6 1.0 1.8
H 0.7 1.2 3.9
H -0.6 2.5 3.4
H -0.8 0.1 -4.8
H -1.1 -1.5 -4.2
H -2.1 -0.2 -3.6

20
transition state, 37.3 kcal/mol above the reactant
C 1.4 0.4 -0.2
C 1.7 -0.8 0.5
N 0.8 -1.8 0.6
C -0.3 -1.1 2.2
C -0.6 0.1 1.7
C 0.3 1.1 1.5
C 0.4 0.4 -1.2
C -0.5 0.5 -2.0
C -1.5 0.6 -3.0
H 2.2 1.1 -0.3
H 2.6 -0.9 1.1
H 0.1 -1.7 -0.0
H 0.6 -1.2 2.9
H -1.0 -1.9 2.3
H -1.6 0.2 1.1
H 1.2 1.2 2.2
H 0.0 2.1 1.1
H -1.2 1.2 -3.8
H -1.7 -0.4 -3.4
H -2.5 0.9 -2.6

20
product, -2.3 kcal/mol relative to the reactant
C 1.2 0.4 -0.0
C 1.7 -1.0 0.2
N 1.5 -2.0 -0.5
C -0.6 -0.5 3.0
C -0.5 0.1 1.8
C 0.6 0.9 1.3
C 0.2 0.4 -1.1
C -0.7 0.4 -2.0
C -1.7 0.5 -3.0
H 2.0 1.0 -0.3
H 2.4 -1.1 1.0
H 0.8 -1.8 -1.2
H 0.3 -0.5 3.6
H -1.4 -1.1 3.3
H -1.4 0.1 1.2
H 1.4 0.9 2.1
H 0.3 2.0 1.2
H -1.4 1.1 -3.8
H -1.8 -0.5 -3.4
H -2.6 0.8 -2.6

Bond lengths, start to saddle to product (Å; atoms in order): N3–C4 1.45, 2.01, 4.31; C1–C6 4.81, 2.19, 1.54